Lowest calculated barriers found (gas phase, no zero-point energy; reactants and products apart; closed-shell steps only; from a machine-learned potential)

# S/C=C/CCl.[N-]=[N+]=N

| product | barrier (kcal/mol) | reaction energy (kcal/mol) | kind |
|---|---|---|---|
| S[C@H]1N=NN[C@@H]1CCl | 21 ± 1 | -25 ± 1 | [3+2] cycloaddition |
| S[C@H]1NN=N[C@@H]1CCl | 22 ± 1 | -26 ± 1 | [3+2] cycloaddition |
| [N-]=[N+]=NC(CS)CCl | 31 ± 1 | -19 ± 1 | addition |
| [N-]=[N+](N)C(C=S)CCl | 32 ± 1 | 19 ± 1 | addition |
| N#N.N=[SH]/C=C/CCl | 36 ± 1 | -19 ± 1 | substitution at nitrogen |
| [N-]=[N+](N)S/C=C/CCl | 38 ± 1 | 15 ± 1 | addition |

# CN(C)[C@](C)(Cl)[C@](C)(S)CN

| product | barrier (kcal/mol) | reaction energy (kcal/mol) | kind |
|---|---|---|---|
| CC(=S)C(C)(Cl)N(C)C.CN | 70 ± 1 | 17 ± 1 | loss of methylamine |

# C=COC.ClC/C=C/C1CC1

| product | barrier (kcal/mol) | reaction energy (kcal/mol) | kind |
|---|---|---|---|
| CO[C@H](C)[C@H](/C=C/Cl)C1CC1 | 41 ± 1 | -19 ± 1 | addition |
| CO[C@H](C)[C@@H](/C=C/Cl)C1CC1 | 42 ± 1 | -20 ± 1 | addition |
| COCCC(C=C1CC1)CCl | 44 ± 1 | -9 ± 1 | addition |

# CC1COC(=C=O)/C1=C\Cl

| product | barrier (kcal/mol) | reaction energy (kcal/mol) | kind |
|---|---|---|---|
| O=C=C1OC[C@H]2C[C@@]12CCl | 79 ± 2 | 10 ± 1 |  |